Calculated reactions, lowest barriers found (gas phase, no zero-point energy; reactants and products apart; from a machine-learned potential)

Reactions of C/C(=C/F)NO.CC(=N)CCCl
1. C=C(NO)[C@H](F)[C@](C)(N)CCCl; ΔE = -63 ± 4 kJ/mol; Ea = 146 ± 4 kJ/mol
Reactions of C=C1NCSC1=S
1. C=[NH+]C(=C)C(=S)[S-]; ΔE = 136 ± 2 kJ/mol; Ea = 183 ± 2 kJ/mol
2. C1NC2=C(S1)SC2; ΔE = 98 ± 2 kJ/mol; Ea = 187 ± 2 kJ/mol
3. CC1=NCSC1=S; ΔE = -59 ± 2 kJ/mol; Ea = 262 ± 2 kJ/mol
4. Cc1[nH+]csc1[S-]; ΔE = -19 ± 2 kJ/mol; Ea = 304 ± 2 kJ/mol
5. C1N[C@]23C[C@@]2(S1)S3; ΔE = 167 ± 2 kJ/mol; Ea = 306 ± 2 kJ/mol
6. C=C(C#[S+])NC[S-]; ΔE = 287 ± 9 kJ/mol; Ea = 307 ± 9 kJ/mol
7. C=C(C=S)NC=S; ΔE = 22 ± 2 kJ/mol; Ea = 312 ± 2 kJ/mol
Reactions of C=C(S)CCNC
1. C=C(C)S.C=NC; ΔE = 80 ± 2 kJ/mol; Ea = 201 ± 2 kJ/mol
2. CNCCC(C)=S; ΔE = -14 ± 2 kJ/mol; Ea = 235 ± 2 kJ/mol
3. CNCCC1CS1; ΔE = -5 ± 2 kJ/mol; Ea = 245 ± 9 kJ/mol
4. C=C=S.CCNC; ΔE = 105 ± 2 kJ/mol; Ea = 331 ± 2 kJ/mol
5. CC1(S)CCNC1; ΔE = -68 ± 2 kJ/mol; Ea = 397 ± 2 kJ/mol
Reactions of C#C/C(CC)=C(\C)C(F)=C=C
1. CCC1=C=CCC2=C(F)C12C; ΔE = 131 ± 3 kJ/mol; Ea = 225 ± 3 kJ/mol
2. C#C[C@H]1C(C)=C(F)C(=C)[C@H]1C; ΔE = -142 ± 3 kJ/mol; Ea = 301 ± 3 kJ/mol
Reactions of CCC(=C=CN)N(C)C
1. CCC(=C=C[NH-])[NH+](C)C; ΔE = 151 ± 3 kJ/mol; Ea = 170 ± 3 kJ/mol
2. CC/C(=C\C=N)N(C)C; ΔE = -80 ± 3 kJ/mol; Ea = 196 ± 3 kJ/mol
3. CC/C(=C/C=N)N(C)C; ΔE = -60 ± 3 kJ/mol; Ea = 214 ± 3 kJ/mol
4. CN(C)C1(/C=C\N)CC1; ΔE = -22 ± 3 kJ/mol; Ea = 228 ± 9 kJ/mol
5. C=C.CN(C)C#CCN; ΔE = 145 ± 3 kJ/mol; Ea = 268 ± 3 kJ/mol
6. C=C(/C(C)=C/N)N(C)C; ΔE = -73 ± 3 kJ/mol; Ea = 360 ± 3 kJ/mol
Reactions of CCOC1(O)OC=NO1
1. CCOC(=O)O.N=C=O; ΔE = -213 ± 3 kJ/mol; Ea = 126 ± 3 kJ/mol
2. CCOC(=O)O/C=N\O; ΔE = -16 ± 3 kJ/mol; Ea = 160 ± 3 kJ/mol
3. CCO.O=c1ocno1; ΔE = 12 ± 3 kJ/mol; Ea = 169 ± 3 kJ/mol
4. CCOC(=O)OCN=O; ΔE = 47 ± 3 kJ/mol; Ea = 217 ± 3 kJ/mol
Reactions of O=C(F)NO.S=C(S)C1=NO[C]1
1. ON[C@]1(F)O[C@]12ON=C2C(=S)S; ΔE = -195 ± 4 kJ/mol; Ea = -11 ± 4 kJ/mol
2. O=C(F)N(O)C1ON=C1C(=S)S; ΔE = -357 ± 4 kJ/mol; Ea = 7 ± 4 kJ/mol
Reactions of CC/C=C/C(=O)NC
1. CC/C=C/C(O)=N\C; ΔE = 56 ± 2 kJ/mol; Ea = 189 ± 2 kJ/mol
2. CN/C(O)=C/C1CC1; ΔE = 130 ± 2 kJ/mol; Ea = 284 ± 2 kJ/mol
3. C=CCC.CN=C=O; ΔE = 89 ± 2 kJ/mol; Ea = 327 ± 2 kJ/mol